Computed reactions, easiest found (gas phase, no zero-point energy; products apart; machine-learned potential)

reaction, reaction energy, barrier (kcal/mol)
CC(=N)C1(O)CN1>>CC(=N)C(=O)CN,-17.3 ± 0.5,43.5 ± 0.5
CC(=N)C1(O)CN1>>C=[NH+][C-](O)C(C)=N,12.6 ± 0.5,45.4 ± 2.1
CC(=N)C1(O)CN1>>CC(=N)C1=NC1.O,24.5 ± 0.5,69.1 ± 0.5
CC(=N)C1(O)CN1>>C[C@@]1(N)O[C@]12CN2,23.4 ± 0.5,77.3 ± 0.5